Calculated reactions (gas phase, electronic energies; relative to separate molecules; closed-shell steps only; machine-learned potential)

Reactions of C/C=C\SP.C=NC(C)CS

| product | barrier (kcal/mol) |
|---|---|
| C/C(CS)=N\CC(C)CSP | 32.8 ± 0.8 |


Reactions of C=CC(O)C(=O)O

| product | barrier (kcal/mol) |
|---|---|
| C/C=C/O.O=C=O | 40.0 ± 0.3 |
| C/C=C\O.O=C=O | 46.4 ± 0.3 |
| C=CC=O.O.[C-]#[O+] | 58.6 ± 0.3 |
| C=CC(O)=C(O)O | 75.4 ± 0.3 |
| O=C1OCCC1O | 77.4 ± 0.3 |
| C=CCO.O=C=O | 78.0 ± 0.3 |


Reactions of NCC(O)/C=C/C(N)=O

| product | barrier (kcal/mol) |
|---|---|
| N=C(O)/C=C/C(O)CN | 47.9 ± 0.6 |
| C=N.NC(=O)C/C=C\O | 51.8 ± 0.7 |
| NC[C@@H]1O[C@H]1/C=C(/N)O | 52.1 ± 0.6 |
| NC[C@@H]1O[C@H]1CC(N)=O | 67.5 ± 0.6 |
| NCC(O)C=C=C(N)O | 68.7 ± 0.6 |
| C=CC(O)CN.N=C=O | 81.8 ± 0.6 |
| N.NCC(O)C=C=C=O | 83.2 ± 0.6 |
| CN.NC(=O)/C=C/C=O | 97.3 ± 0.7 |


Reactions of CC(Br)(C=N)N1CC1

| product | barrier (kcal/mol) |
|---|---|
| C/C(Br)=C\N.C1=NC1 | 60.2 ± 0.6 |
| C#N.C[C-](Br)[NH+]1CC1 | 61.8 ± 0.6 |
| N=CC(CBr)N1CC1 | 62.3 ± 0.6 |
| CC/N=C(\C)Br.[C-]#[NH+] | 75.3 ± 2.1 |
| C[C@@]1(Br)[C@@H](N)[C@@H]2CN21 | 101.6 ± 0.6 |
| C#N.CC(Br)N1CC1 | 105.1 ± 0.6 |


Reactions of [SiH3]CCC(S)(N[SiH3])[SiH2][SiH3]

| product | barrier (kcal/mol) |
|---|---|
| [SiH3]CCC([S-])([NH2+][SiH3])[SiH2][SiH3] | 32.0 ± 0.6 |
| [SiH3]CC[C@@H](N[SiH3])[Si@H]([SiH3])S | 33.1 ± 0.6 |
| NC(CC[SiH3])([SiH2][SiH3])S[SiH3] | 34.7 ± 0.6 |
| [SiH3]CCC([SiH3])(S)[SiH2]N[SiH3] | 46.3 ± 0.6 |
| S.[SiH3]CC/C(N[SiH3])=[SiH]\[SiH3] | 52.1 ± 0.7 |
| CC[SiH3].[SiH3]NC(=S)[SiH2][SiH3] | 70.7 ± 2.1 |


Reactions of C=CC(SC#N)C1CC1

| product | barrier (kcal/mol) |
|---|---|
| S=C=NC/C=C/C1CC1 | 22.6 ± 0.7 |
| C=CC=C1CC1.N=C=S | 48.0 ± 0.7 |
| C=C/C=C/CCN=C=S | 52.3 ± 0.6 |
| C=C=CC1CC1.N=C=S | 54.0 ± 0.6 |


Reactions of O/C=C\C(O)S

| product | barrier (kcal/mol) |
|---|---|
| O=C/C=C/O.S | 26.4 ± 0.4 |
| O=C/C=C\O.S | 29.4 ± 0.5 |
| O.O=C/C=C/S | 30.8 ± 0.4 |
| O.O=C/C=C\S | 33.1 ± 0.4 |
| O.O/C=C\C=S | 41.0 ± 0.4 |
| OC[C@@H]1S[C@@H]1O | 63.8 ± 0.5 |


Reactions of ClC1N=C[C]O1

| product | barrier (kcal/mol) |
|---|---|
| O=C=C/N=C/Cl | 7.3 ± 0.4 |
| Clc1cnco1 | 53.7 ± 2.1 |